Calculated reactions (gas phase, no zero-point energy; relative to separate molecules; closed-shell steps only; from a machine-learned potential)

reactant: CP(C)CO.[SiH4]
product: CP(C)CO[SiH3].[H][H]
barrier: 148 ± 2 kJ/mol

reactant: CP(C)CO.[SiH4]
product: CP(CO)C[SiH3].[H][H]
barrier: 327 ± 2 kJ/mol


reactant: OCCl.[SiH4]
product: [H][H].[SiH3]OCCl
barrier: 179 ± 1 kJ/mol

reactant: OCCl.[SiH4]
product: OC([SiH3])Cl.[H][H]
barrier: 330 ± 1 kJ/mol


reactant: CN(C)C.OCC1CCC1
product: CNC.C[C@H]1C[C@@H](CO)C1
barrier: 428 ± 9 kJ/mol


reactant: CN(C)C.OCC1CO1
product: CNC.COCC1CO1
barrier: 338 ± 3 kJ/mol